[1,3] hydrogen shift, calculated barrier (gas phase, electronic energies; closed-shell steps only)

barrier in kJ/mol
S[C@]12CN[C@@]1(S)C2>>[S-][C@]12C[C@@]1(S)C[NH2+]2  144 ± 2
N=CC(Br)C(N)=S>>N=CC(Br)C(=N)S  169 ± 2
C=C/C(=N\C)NP>>C=C/C(=N\P)NC  175 ± 2
CC(=O)N/C=C\CS>>C/C(O)=N\C=C/CS  190 ± 2
C=C(C#CC)C(N)=O>>C=C(C#CC)C(=N)O  195 ± 2
CS(=O)/C=C/c1ccccc1>>[CH2-][S+](O)/C=C/c1ccccc1  212 ± 3
SC/C=C/c1ccco1>>[S-]CC/C=C1\C=CC=[O+]1  212 ± 9
CS(=O)/C=C/CS>>[CH2-][S+](O)/C=C/CS  215 ± 2
CC1C/C(=N\O)NO1>>CC1CC(NO)=NO1  218 ± 2
CC(=O)C(C(N)=O)N(O)[SiH3]>>CC(=O)C(C(=N)O)N(O)[SiH3]  220 ± 3
FC(F)(F)O/C=C/CS>>FC(F)(F)/[O+]=C/CC[S-]  231 ± 9
FC(F)(F)c1cccc(/C=C/S)c1>>FC(F)(F)c1cccc(CC=S)c1  239 ± 4
CC(=S)[C@H]1[C@@H](C)[C@H]1N>>C/C(S)=C1/[C@H](N)[C@@H]1C  244 ± 2
C=C[SiH2]C(C)=O>>C=C[SiH2]C(=C)O  276 ± 2
CC(=N)C1CN1N>>C=C(N)C1CN1N  282 ± 2
CSC(C)(O)/C(C)=C/O>>CS[C@](C)(O)[C@@H](C)C=O  287 ± 3
C=NC(SC)C(=O)Cl>>C=N/C(SC)=C(/O)Cl  294 ± 2
NC1OCCC(=O)O1>>NC1OCC=C(O)O1  299 ± 2
CCC(Cl)(Cl)C(C)=O>>C=C(O)C(Cl)(Cl)CC  304 ± 3
C=C(CC)C(O)C(C)=O>>C=C(O)C(O)C(=C)CC  308 ± 2
N/C(F)=C/C1CC1>>[NH3+]/C(F)=[C-]/C1CC1  321 ± 2
C[C@H]1C(=C=O)C[C@H]1C>>C[C@H]1C(C=O)=C[C@H]1C  345 ± 1
CC1CON(/C(O)=N\S)C1=O>>CC1=C(O)N(/C(O)=N\S)OC1  345 ± 3
C=C(Cl)CC=N>>C=C(Cl)/C=C/N  363 ± 2
C/C(N)=C(\O)CN>>CC(=N)C(O)CN  372 ± 2